Calculated reactions, lowest barriers found (gas phase, no zero-point energy; products apart; closed-shell steps only; from a machine-learned potential)

CC(=O)/C=C(/Cl)C1CC1
* C=C/C=C(/Cl)CC(C)=O, barrier 238 ± 9 kJ/mol, ΔE -41 ± 3 kJ/mol
CC/C=C/C1CC1
* C=C/C=C\CCC, barrier 262 ± 8 kJ/mol, ΔE -33 ± 1 kJ/mol
* C/C=C/C=C/CC, barrier 266 ± 8 kJ/mol, ΔE -47 ± 1 kJ/mol
C=C(S)C1CC1
* CC(=S)C1CC1, barrier 220 ± 2 kJ/mol, ΔE -31 ± 2 kJ/mol  ([1,3] hydrogen shift)
* C=C1SC1CC, barrier 227 ± 2 kJ/mol, ΔE -13 ± 2 kJ/mol
* SC1=CCCC1, barrier 227 ± 9 kJ/mol, ΔE -99 ± 2 kJ/mol  ([1,3] shift of a group)
* C=C1[CH-]CC[SH+]1, barrier 255 ± 9 kJ/mol, ΔE 210 ± 2 kJ/mol  ([1,3] shift of a group)
* C=C/C=C(\C)S, barrier 257 ± 9 kJ/mol, ΔE -43 ± 2 kJ/mol
* C#CC1CC1.S, barrier 338 ± 2 kJ/mol, ΔE 143 ± 2 kJ/mol  (loss of hydrogen sulfide)
* CC(S)=C1CC1, barrier 344 ± 2 kJ/mol, ΔE 34 ± 2 kJ/mol  ([1,3] hydrogen shift)
* C=C=CCCS, barrier 359 ± 2 kJ/mol, ΔE 31 ± 2 kJ/mol
* C=C=C1CC1.S, barrier 379 ± 9 kJ/mol, ΔE 181 ± 2 kJ/mol  (loss of hydrogen sulfide)
CC/C=C(/C(F)F)C1CC1
* C=C/C=C(\CCC)C(F)F, barrier 247 ± 9 kJ/mol, ΔE -44 ± 3 kJ/mol
* C/C=C\C(=C/CC)C(F)F, barrier 249 ± 9 kJ/mol, ΔE -34 ± 3 kJ/mol
* C=CC/C(=C\CC)C(F)F, barrier 276 ± 3 kJ/mol, ΔE -24 ± 3 kJ/mol
* C/C=C\C(=C\CC)C(F)F, barrier 280 ± 3 kJ/mol, ΔE -29 ± 3 kJ/mol
C=C(c1ccco1)C1CC1
* C=C/C=C(\C)c1ccco1, barrier 257 ± 9 kJ/mol, ΔE -48 ± 2 kJ/mol
* C=C(C=C=CC=O)C1CC1, barrier 385 ± 2 kJ/mol, ΔE 122 ± 2 kJ/mol
* O=CC1C=C=C(C2CC2)C1, barrier 389 ± 2 kJ/mol, ΔE 266 ± 9 kJ/mol  ([3,3] sigmatropic shift)
* C=C=CC(=O)C(=C)C1CC1, barrier 392 ± 2 kJ/mol, ΔE 125 ± 2 kJ/mol
CC#C/C(=C\CC(C)=O)C1CC1
* CC1=C=C(C2CC2)[C@@H]2C[C@@]1(C)O2, barrier 290 ± 3 kJ/mol, ΔE 194 ± 2 kJ/mol
O=C(O)/C=C(\B(O)O)C1CC1
* OB1OC(O)(O)C=C1C1CC1, barrier 213 ± 3 kJ/mol, ΔE 54 ± 3 kJ/mol
* O=C(O)CC1(C2CC2)OB1O, barrier 285 ± 3 kJ/mol, ΔE 141 ± 3 kJ/mol
* C=C(B(O)O)C1CC1.O=C=O, barrier 322 ± 3 kJ/mol, ΔE 3 ± 3 kJ/mol  (loss of carbon dioxide)
* O.O=C=C=C(B(O)O)C1CC1, barrier 367 ± 3 kJ/mol, ΔE 229 ± 3 kJ/mol  (loss of water)
C=C([SiH3])C1CC1
* [SiH3]C1=CCCC1, barrier 215 ± 9 kJ/mol, ΔE -106 ± 2 kJ/mol  ([1,3] shift of a group)
* C=C/C=C(\C)[SiH3], barrier 248 ± 9 kJ/mol, ΔE -45 ± 2 kJ/mol
* C=CCC(=C)[SiH3], barrier 260 ± 9 kJ/mol, ΔE -22 ± 2 kJ/mol
* C=C1[SiH2]C1CC, barrier 323 ± 9 kJ/mol, ΔE 42 ± 2 kJ/mol
* C=C1CCC1[SiH3], barrier 330 ± 9 kJ/mol, ΔE -9 ± 2 kJ/mol
CC(C)/C=C(\CC(=O)O)C1CC1
* CC[C@@H]1/C(=C\C(=O)O)[C@H]1C(C)C, barrier 304 ± 2 kJ/mol, ΔE 24 ± 2 kJ/mol
* C/C(=C\C(C)C)C1CC1.O=C=O, barrier 310 ± 2 kJ/mol, ΔE -20 ± 2 kJ/mol  (loss of carbon dioxide)
CC(C)(C)/C=C(\Cl)C1CC1
* CC(C)(C)C1CCC=C1Cl, barrier 216 ± 9 kJ/mol, ΔE -97 ± 3 kJ/mol  ([1,3] shift of a group)
* CC(C)(C)C=C=C1CC1.Cl, barrier 300 ± 3 kJ/mol, ΔE 155 ± 3 kJ/mol  (loss of hydrogen chloride)
* C=C(C)/C(Cl)=C/C(C)(C)C, barrier 302 ± 9 kJ/mol, ΔE -42 ± 3 kJ/mol
* CC(C)(C)/C(Cl)=C/C1CC1, barrier 319 ± 3 kJ/mol, ΔE -14 ± 3 kJ/mol
CC(=O)C/C=C(\C(F)F)C1CC1
* C=C/C=C(\CCC(C)=O)C(F)F, barrier 265 ± 9 kJ/mol, ΔE -48 ± 4 kJ/mol
* CC(=O)/C=C\C(=C/F)C1CC1.F, barrier 301 ± 4 kJ/mol, ΔE 74 ± 4 kJ/mol  (loss of hydrogen fluoride)
* C=CC(=C(F)F)C1CC1.CC=O, barrier 305 ± 4 kJ/mol, ΔE 126 ± 4 kJ/mol  (loss of acetaldehyde)
* C/C=C(\C(F)F)C1CC1.C=C=O, barrier 377 ± 4 kJ/mol, ΔE 113 ± 4 kJ/mol  (loss of ketene)
O=C(O)/C=C(\CCO)C1CC1
* OC/C=C(\C=C(O)O)C1CC1, barrier 180 ± 2 kJ/mol, ΔE 95 ± 2 kJ/mol  ([1,5] hydrogen shift)
* O=C(O)[C@@H]1OCC[C@@H]1C1CC1, barrier 372 ± 2 kJ/mol, ΔE -11 ± 2 kJ/mol
* C/C(=C\C(=O)O)C1CC1.C=O, barrier 389 ± 2 kJ/mol, ΔE 86 ± 2 kJ/mol  (loss of formaldehyde)